Calculated start, saddle point and product (gas phase, no zero-point energy; ±0.7 kcal/mol)

COC(=C=O)[C@H]1C=N[C@H]1C → C/C=N/C=C\C(=C=O)OC (ring opening)

Start (Å)
C -2.17 -1.64 0.87
O -1.47 -0.40 0.99
C -0.87 -0.02 -0.20
C -1.50 0.87 -0.95
O -2.06 1.65 -1.61
C 0.50 -0.50 -0.52
C 1.16 0.01 -1.78
N 2.18 0.59 -1.27
C 1.73 0.23 0.12
C 1.47 1.41 1.00
H -2.54 -1.88 1.86
H -1.51 -2.43 0.53
H -3.01 -1.54 0.17
H 0.54 -1.59 -0.41
H 0.91 -0.07 -2.83
H 2.44 -0.46 0.57
H 2.40 1.93 1.21
H 0.79 2.11 0.52
H 1.03 1.09 1.95

Saddle point (Å), 34.1 kcal/mol above the start
C -2.37 -1.42 0.74
O -1.41 -0.37 0.84
C -0.78 -0.10 -0.37
C -1.25 0.91 -1.09
O -1.66 1.81 -1.71
C 0.40 -0.87 -0.78
C 1.37 -0.27 -1.65
N 1.99 0.72 -1.06
C 1.82 0.40 0.26
C 1.50 1.45 1.26
H -2.78 -1.56 1.73
H -1.90 -2.34 0.40
H -3.17 -1.15 0.05
H 0.22 -1.95 -0.83
H 1.59 -0.58 -2.67
H 2.26 -0.53 0.59
H 1.95 2.39 0.93
H 0.41 1.61 1.28
H 1.84 1.20 2.26

Product (Å), -6.8 kcal/mol from the start
C -2.31 -2.05 0.50
O -1.50 -0.90 0.69
C -1.01 -0.39 -0.51
C -1.55 0.74 -0.95
O -1.99 1.74 -1.33
C 0.13 -1.02 -1.20
C 1.37 -0.49 -1.23
N 1.76 0.73 -0.69
C 1.58 0.93 0.56
C 1.90 2.23 1.20
H -2.62 -2.38 1.49
H -1.75 -2.85 0.01
H -3.19 -1.81 -0.10
H -0.03 -1.94 -1.73
H 2.14 -0.99 -1.80
H 1.19 0.13 1.20
H 2.29 2.93 0.46
H 1.00 2.65 1.65
H 2.63 2.10 2.00

Changing bonds at start, saddle and product (Å; atoms numbered as listed): C6-C9 1.57, 2.17, 2.99